Computed barriers and reaction energies (electronic energies, gas phase; products apart; closed-shell steps only; machine-learned potential)

C/C=C\[C@@:1]([C@@H]1CO1)([NH2:2])[F:3] → C/C=C\[C:1](C1CO1)=[NH:2].[FH:3] (loss of hydrogen fluoride): broken C1–F3, N2–H4; formed F3–H4; activation energy 164 ± 3 kJ/mol; ΔE 51 ± 3 kJ/mol

C/C=C\[C@@](N)(F)[C@@H:1]1[CH2:2][O:3]1 → C/C=C\C(N)(F)[C:1]([CH3:2])=[O:3] (rearrangement): broken C1–H4, C2–O3; formed C2–H4; activation energy 255 ± 9 kJ/mol; ΔE -112 ± 3 kJ/mol

CC[C@:3](Cl)([C@@:2](C)(N)C#[CH:1])[CH3:4] → CC[C:3](Cl)=[CH2:4].C[C:2](N)=C=[CH2:1] (fragmentation): broken C2–C3, C4–H5; formed C1–H5; activation energy 262 ± 3 kJ/mol; ΔE 88 ± 3 kJ/mol

C#[C:1][C@@:2](C)([C@@](C)(Cl)CC)[NH2:3] → C#[CH:1].CCC(C)(Cl)[C:2](C)=[NH:3] (loss of acetylene): broken C1–C2, N3–H4; formed C1–H4; activation energy 295 ± 3 kJ/mol; ΔE 75 ± 3 kJ/mol

CC[C@](C)(Cl)[C@](C)([C:2]#[CH:1])[NH2:3] → CC[C@](C)(Cl)[C@]1(C)[C:2](=[CH2:1])[NH:3]1 (rearrangement): broken N3–H4; formed C1–H4, C2–N3; activation energy 374 ± 3 kJ/mol; ΔE 9 ± 3 kJ/mol

OC[C:2]1([OH:3])CCC(=[CH2:1])[O:4]1 → OC[C:2](CCC([CH3:1])=[O:4])=[O:3] (rearrangement): broken C2–O4, O3–H5; formed C1–H5; activation energy 169 ± 2 kJ/mol; ΔE -33 ± 2 kJ/mol

C=C1CC[C:1](CO)([OH:2])[O:3]1 → C=C(CC[C:1](CO)=[O:2])[OH:3] (rearrangement): broken C1–O3, O2–H4; formed O3–H4; activation energy 201 ± 2 kJ/mol; ΔE 19 ± 2 kJ/mol

O[C:2]1([CH2:3]O)CCC(=[CH2:1])[O:4]1 → O/[C:2](CCC([CH3:1])=[O:4])=[CH:3]\O (rearrangement): broken C2–O4, C3–H5; formed C1–H5; activation energy 251 ± 2 kJ/mol; ΔE 0 ± 2 kJ/mol

C=C1C[CH2:1][C:2](O)(CO)[O:3]1 → C=C(C/[CH:1]=[C:2](\O)CO)[OH:3] (rearrangement): broken C1–H4, C2–O3; formed O3–H4; activation energy 313 ± 2 kJ/mol; ΔE 66 ± 2 kJ/mol

C=C1C[CH2:1][C:2](CO)([OH:3])O1 → C=C(C[CH3:1])O[C:2](CO)=[O:3] (rearrangement): broken C1–C2, O3–H4; formed C1–H4; activation energy 359 ± 2 kJ/mol; ΔE 6 ± 2 kJ/mol

CCP(C)[N:3](CC)[N:2]=[CH2:1] → CCP(C)[NH:3]CC.[CH:1]#[N:2] (loss of hydrogen cyanide): broken C1–H4, N2–N3; formed N3–H4; activation energy 253 ± 3 kJ/mol; ΔE -46 ± 3 kJ/mol

CCP(C)[N:2](N=[CH2:1])[CH2:3][CH3:4] → CCP(C)/[N:2]=N/[CH3:1].[CH2:3]=[CH2:4] (loss of ethylene): broken N2–C3, C4–H5; formed C1–H5; activation energy 255 ± 3 kJ/mol; ΔE 110 ± 3 kJ/mol

C=N[N:1](P(C)CC)[CH2:2][CH3:3] → C=N[NH:1]P(C)CC.[CH2:2]=[CH2:3] (loss of ethylene): broken N1–C2, C3–H4; formed N1–H4; activation energy 336 ± 3 kJ/mol; ΔE 91 ± 3 kJ/mol

CCN(P(C)CC)[N:2]=[CH2:1] → CCN(P(C)CC)[NH:2][CH:1] ([1,2] hydrogen shift): broken C1–H3; formed N2–H3; activation energy 353 ± 3 kJ/mol; ΔE 180 ± 3 kJ/mol